Lowest calculated barriers found (gas phase, no zero-point energy; reactants and products apart; closed-shell steps only)

reactant: C#CCOC(=O)OCC1CC1
product: C=C=COC(=O)OCC1CC1
barrier: 184 ± 2 kJ/mol
reaction energy: 0 ± 2 kJ/mol

reactant: C#CCOC(=O)OCC1CC1
product: C#CCOC(=O)OCCC=C
barrier: 308 ± 2 kJ/mol
reaction energy: -22 ± 2 kJ/mol

reactant: C#CCOC(=O)OCC1CC1
product: C#CCOC(=O)O.C=C1CC1
barrier: 329 ± 2 kJ/mol
reaction energy: +110 ± 2 kJ/mol

reactant: C#CCOC(=O)OCC1CC1
product: O=C1C=C(OCC2CC2)CO1
barrier: 406 ± 2 kJ/mol
reaction energy: -126 ± 2 kJ/mol

reactant: C#CCOC(=O)OCC1CC1
product: OC1(OCC2CC2)C=C=CO1
barrier: 412 ± 2 kJ/mol
reaction energy: +231 ± 2 kJ/mol

reactant: C#CCOC(=O)OCC1CC1
product: C1=COC(OCC2CC2)OC=1
barrier: 412 ± 2 kJ/mol
reaction energy: +200 ± 2 kJ/mol

reactant: C#CCOC(=O)OCC1CC1
product: C#CC=O.O[C]OCC1CC1
barrier: 425 ± 2 kJ/mol
reaction energy: +278 ± 2 kJ/mol

reactant: CC(C)/C=C/P.NSSCNO
product: CC(C)C(CP)N(O)CSSN
barrier: 226 ± 4 kJ/mol
reaction energy: -85 ± 4 kJ/mol

reactant: CC(C)/C=C/P.NSSCNO
product: CC(C)CC(P)NSSCNO
barrier: 259 ± 4 kJ/mol
reaction energy: -75 ± 4 kJ/mol

reactant: COC(C)(S)N=C(F)F
product: CC(=S)N=C(F)F.CO
barrier: 151 ± 3 kJ/mol
reaction energy: +49 ± 3 kJ/mol

reactant: COC(C)(S)N=C(F)F
product: COC(C)=S.N=C(F)F
barrier: 163 ± 3 kJ/mol
reaction energy: +2 ± 3 kJ/mol

reactant: N/C(O)=C(/O)CO
product: [NH3+]/C([O-])=C(/O)CO
barrier: 166 ± 2 kJ/mol
reaction energy: +86 ± 2 kJ/mol

reactant: N/C(O)=C(/O)CO
product: N.O=C=C(O)CO
barrier: 187 ± 2 kJ/mol
reaction energy: +106 ± 2 kJ/mol

reactant: N/C(O)=C(/O)CO
product: N=C=C(O)CO.O
barrier: 285 ± 2 kJ/mol
reaction energy: +128 ± 2 kJ/mol

reactant: N/C(O)=C(/O)CO
product: C=O.N/C(O)=C/O
barrier: 450 ± 2 kJ/mol
reaction energy: +95 ± 2 kJ/mol

reactant: NCC#CC(Br)OONO
product: NCC#CC(O)Br.O=NO
barrier: 67 ± 9 kJ/mol
reaction energy: -251 ± 3 kJ/mol

reactant: NCC#CC(Br)OONO
product: N=O.NCC#CC(Br)OO
barrier: 228 ± 3 kJ/mol
reaction energy: +19 ± 3 kJ/mol

reactant: C[SiH](C)SC(O)(F)[SiH3]
product: C[SiH](C)F.OC([SiH3])=S
barrier: 97 ± 2 kJ/mol
reaction energy: -77 ± 2 kJ/mol

reactant: C[SiH](C)SC(O)(F)[SiH3]
product: C[SiH](C)O.FC([SiH3])=S
barrier: 131 ± 2 kJ/mol
reaction energy: +16 ± 2 kJ/mol

reactant: C[SiH](C)SC(O)(F)[SiH3]
product: C[SiH](C)S.O=C(F)[SiH3]
barrier: 159 ± 2 kJ/mol
reaction energy: +2 ± 2 kJ/mol

reactant: C[SiH](C)SC(O)(F)[SiH3]
product: C[SiH](C)SC(O)=[SiH2].F
barrier: 272 ± 2 kJ/mol
reaction energy: +136 ± 2 kJ/mol

reactant: C[SiH](C)SC(O)(F)[SiH3]
product: C[SiH](C)S.OC(F)=[SiH2]
barrier: 280 ± 2 kJ/mol
reaction energy: +179 ± 2 kJ/mol

reactant: C[Si](C)(C)COC(=O)OCC(N)=O
product: C[Si](C)(C)COC(=O)OCC(=N)O
barrier: 203 ± 4 kJ/mol
reaction energy: +51 ± 4 kJ/mol

reactant: C[Si](C)(C)COC(=O)OCC(N)=O
product: C[Si](C)(C)COC(=O)O/C=C(\N)O
barrier: 273 ± 4 kJ/mol
reaction energy: +109 ± 4 kJ/mol

reactant: C[Si](C)(C)COC(=O)OCC(N)=O
product: C[Si](C)(C)CO.O=C1COC(=O)N1
barrier: 279 ± 4 kJ/mol
reaction energy: +48 ± 4 kJ/mol

reactant: CC(N)=C=C(C)C(N)(Cl)Cl
product: CC(N)=C=C(C)C(=N)Cl.Cl
barrier: 66 ± 3 kJ/mol
reaction energy: +39 ± 3 kJ/mol

reactant: CC(N)=C=C(C)C(N)(Cl)Cl
product: C/C(N)=C\C(C)(Cl)C(=N)Cl
barrier: 166 ± 3 kJ/mol
reaction energy: -71 ± 3 kJ/mol

reactant: CC(N)=C=C(C)C(N)(Cl)Cl
product: CC(=N)/C=C(/C)C(N)(Cl)Cl
barrier: 243 ± 3 kJ/mol
reaction energy: -50 ± 3 kJ/mol

reactant: CC(N)=C=C(C)C(N)(Cl)Cl
product: C.CC(=N)C#CC(N)(Cl)Cl
barrier: 382 ± 3 kJ/mol
reaction energy: +104 ± 3 kJ/mol